Calculated relative energies of isomers, kcal/mol (gas phase, no zero-point energy; best shapes found; ±0.6 kcal/mol)

CC(CC=O)S(C)=O  0.0
[CH2-][S+]1OC(O)CC1C  17.5
C[C-](CC=O)[S+](C)O  28.1
[CH2-][S+](O)C(C)CC=O  28.9
CO[S+](C)[CH-]CC=O  39.6
C[C-]1CC(O)O[S+]1C  46.0